Ring opening, calculated (gas phase, no zero-point energy; closed-shell steps only)

(barrier, reaction energy; kcal/mol)
C/C=C1/CCCC(S)O1>>C/C=C(\[O-])CCCC=[SH+]  60.1 ± 2.1  55.0 ± 2.1
CC1NN(C)S1>>C/C=[NH+]/N(C)[S-]  26.6 ± 0.4  6.6 ± 0.5
CC1(C)N2NN21>>CC1(C)N=[NH+][N-]1  33.3 ± 2.1  -21.4 ± 0.5
CCO[C@@]1([C@H](C)Cl)CS1>>[CH2-]/[S+]=C(/OCC)C(C)Cl  47.1 ± 0.6  39.0 ± 0.6
OC1C=CC=C=N1>>N#C/C=C\C=C\O  5.1 ± 0.5  -49.2 ± 0.5
N#CC1=NC(=O)C1O>>N#C/C(=C\O)N=C=O  20.6 ± 0.6  -28.1 ± 0.6